Calculated reactions, lowest barriers found (gas phase, electronic energies; products apart; closed-shell steps only)

Start: NOC[C@]12C[C@H]1[C@H]2Br

| product | reaction energy (kcal/mol) | barrier (kcal/mol) |
|---|---|---|
| C=C(/C=C/Br)CON | -22.0 ± 0.6 | 43.2 ± 0.6 |
| C=C/C(=C/Br)CON | -21.2 ± 0.6 | 44.7 ± 0.6 |
| N.O=C[C@]12C[C@H]1[C@H]2Br | -34.2 ± 0.6 | 69.3 ± 0.6 |
| NO/C=C1\CCC1Br | -18.5 ± 0.6 | 71.5 ± 0.6 |

Start: C[C@H]([C@@H](F)Cl)P(N)ON

| product | reaction energy (kcal/mol) | barrier (kcal/mol) |
|---|---|---|
| C[C@@H](P=N)[C@@H](F)Cl.NO | 43.1 ± 0.6 | 56.4 ± 0.6 |
| C[C@@H](PN)[C@@H](F)Cl.N=O | 51.5 ± 0.6 | 81.7 ± 2.1 |
| CCC(F)Cl.N=PON | 19.7 ± 0.6 | 87.5 ± 0.7 |